Ring closure (ring of 5): 6 computed examples (electronic energies, gas phase)

(barrier, reaction energy; kJ/mol)
Nc1ccc(CN[O-])cc1>>NC1=CC2ONCC2=C[CH-]1  65 ± 3  61 ± 3
C#CSCC#C/N=C/N>>N/C=N/[C]C1=C[C]SC1  122 ± 3  102 ± 9
CC#CCN[O-]>>CC1=[C-]CNO1  36 ± 2  -42 ± 2
C=C(N)C(/N=C/C)=C(\C)NO>>C/C(=[NH+]\O)C1=C(N)CC(C)[N-]1  160 ± 3  91 ± 9
CC=C=C(CC)C(=S)CN>>C/C=C1/[NH2+]CC([S-])=C1CC  76 ± 3  -17 ± 3
C=CCN[O-]>>[CH-]1CNOC1  54 ± 1  47 ± 1